Lowest calculated barriers found (gas phase, electronic energies; relative to separate molecules; closed-shell steps only; from a machine-learned potential, ±4 kJ/mol)

Reactions of CC/C(S)=C/Br.NC(N)C(N)F
1. CC[C@@](S)(CBr)N[C@H](N)[C@@H](N)F; barrier 295 kJ/mol, ΔE = -72 kJ/mol  (addition)


Reactions of C#CC(=C=O)N1OO1.CC1=COC(O)=N1
1. CC1=N[C@@]2(O)O[C@@H]1C=C2C(=C=O)N1OO1; barrier 83 kJ/mol, ΔE = -105 kJ/mol  ([4+2] cycloaddition)